Calculated barriers (gas phase, no zero-point energy; relative to separate molecules; closed-shell steps only)

reaction, barrier (kcal/mol)
CN(P)OC(C=S)CS>>CN(P)O[C@H]1CS[C@@H]1S  41.4 ± 0.6
CN(P)OC(C=S)CS>>C=S.CN(P)O/C=C/S  42.0 ± 0.6
CN(P)OC(C=S)CS>>CN=P.OC(C=S)CS  48.7 ± 0.6
CN(P)OC(C=S)CS>>CN(P)O/C(=C\S)CS  51.3 ± 0.7
CN(P)OC(C=S)CS>>CN1O[C@H](CS)[C@H](S)P1  51.4 ± 0.6
CN(P)OC(C=S)CS>>C[N+]#[PH2].[O-]C(C=S)CS  52.6 ± 2.1
CN(P)OC(C=S)CS>>CN(P)OC1CSSC1  58.1 ± 2.1
C#C/N=C(/CC)CN>>C=C=N/C(=C/N)CC  45.3 ± 0.6
C#C/N=C(/CC)CN>>C#CN1[C@@H](CC)[C@H]1N  53.6 ± 0.6
C#C/N=C(/CC)CN>>C=C=N/C(=C\N)CC  54.8 ± 0.6
C#C/N=C(/CC)CN>>C#CNC1(CC)CN1  61.8 ± 0.6
C#C/N=C(/CC)CN>>C=C=NC1(CC)CN1  64.8 ± 2.1
C#C/N=C(/CC)CN>>C=C=NC1(CN)CC1  74.4 ± 0.6
COCO.NN>>COCNN.O  67.9 ± 0.4